Isomers, calculated energies in eV (gas phase, electronic energies; best shapes found; from a machine-learned potential, ±0.03 eV)

N=C1COC2(C=C1F)CC2  0.00
CCC=C=C(F)C(=N)C=O  0.50
CCC#CC(F)C(=N)C=O  0.54
CCC(=C=C(F)C#N)OC  0.59
CCC1=C=C(F)C(=N)CO1  1.36
CCC12OC[C-]3C(F)=C1[NH+]32  4.27